Computed reactions, easiest found (electronic energies, gas phase; products apart; closed-shell steps only)

C=CO[C@H](C)[BH2-][N+]12CN(C1)[C@H]2C
- C=COC(C)BN1CN(CC)C1: ΔE = -62.8 ± 0.9 kcal/mol; Ea = 22.6 ± 0.8 kcal/mol

C=C(C)C=[N+]=[N-]
- CC1=CN=NC1: ΔE = -12.0 ± 0.4 kcal/mol; Ea = 24.1 ± 0.4 kcal/mol  (ring closure (ring of 5))
- CC1=CC1.N#N: ΔE = -11.2 ± 0.4 kcal/mol; Ea = 31.8 ± 0.4 kcal/mol  (loss of nitrogen)
- C=C1C=NNC1: ΔE = -9.7 ± 0.4 kcal/mol; Ea = 54.1 ± 0.5 kcal/mol

CC#CC=[N+]=[N-]
- CC1=C=CN=N1: ΔE = 42.2 ± 2.0 kcal/mol; Ea = 59.2 ± 2.1 kcal/mol  (ring closure (ring of 5))
- C=C=C=CN=N: ΔE = 17.9 ± 0.4 kcal/mol; Ea = 61.0 ± 0.4 kcal/mol  ([1,6] hydrogen shift)
- C=C=C=C.N#N: ΔE = -33.7 ± 0.5 kcal/mol; Ea = 93.5 ± 0.4 kcal/mol  (loss of nitrogen)